Easiest calculated reactions found for C=CC(=O)CCl, by partner (electronic energies, gas phase; relative to separate molecules; products in contact; machine-learned potential, ±3 kJ/mol)

furan: O=C(CCl)[C@H]1C[C@H]2C=C[C@@H]1O2, barrier 65 kJ/mol, ΔE -53 kJ/mol
1,3-butadiene: C=CC1CCC=C(CCl)O1, barrier 89 kJ/mol, ΔE -114 kJ/mol
N,N-dimethylvinylamine: C=CC(=O)CCC=[N+](C)C.[Cl-], barrier 103 kJ/mol, ΔE 33 kJ/mol
silane: C/C=C(/CCl)O[SiH3], barrier 105 kJ/mol, ΔE -184 kJ/mol